Calculated reaction energies (gas phase, electronic energies; products apart; closed-shell steps only; machine-learned potential, ±3 kJ/mol)

{"reactant": "C[C@@H]1C[C@H](N)[C@]1(C)S", "reactions_kj_mol": [{"product": "CCCC(N)C(C)=S", "reaction_energy": -17}, {"product": "C[C@H](CC=N)[C@@H](C)S", "reaction_energy": -11}]}

{"reactant": "CSC(N)/C(C)=C(/O)Cl", "reactions_kj_mol": [{"product": "C/C(C=N)=C(\\O)Cl.CS", "reaction_energy": 58, "type": "loss of methanethiol"}, {"product": "CSC(N)C(C)=C=O.Cl", "reaction_energy": 47, "type": "loss of hydrogen chloride"}, {"product": "CS/C=C(\\C)C(=O)Cl.N", "reaction_energy": -36, "type": "loss of ammonia"}, {"product": "CS[C@@H](N)[C@H](C)C(=O)Cl", "reaction_energy": -75, "type": "[1,3] hydrogen shift"}, {"product": "C=C(C(=O)Cl)C(N)SC.[H][H]", "reaction_energy": 76, "type": "loss of hydrogen"}, {"product": "C/C=C(\\O)Cl.CSC=N", "reaction_energy": 65}]}